Computed reactions, easiest found (electronic energies, gas phase; reactants and products apart; closed-shell steps only)

From C[C@@]1(SCCl)SC[C@H]1N

| product | reaction energy (kcal/mol) | barrier (kcal/mol) | kind |
|---|---|---|---|
| C=C(SCCl)C(N)CS | 6 ± 1 | 52 ± 2 |  |
| C[C-]1C(N)CS[S+]1CCl | 31 ± 1 | 59 ± 2 | [1,2] shift of a group |
| C=CN.CC(=S)SCCl | 15 ± 1 | 63 ± 2 | retro-[2+2] cycloaddition |
| CC(=S)C(N)CSCCl | 1 ± 1 | 67 ± 2 |  |
| C[C@@]1(CCl)SSC[C@H]1N | -20 ± 1 | 69 ± 1 |  |
| CC1(SCCl)C=CS1.N | 20 ± 1 | 71 ± 1 | loss of ammonia |
| CC(SCCl)SCC=N | 2 ± 1 | 90 ± 1 |  |
| CSC(C)(C=N)SCCl | 2 ± 1 | 97 ± 1 |  |

From C=N[C@@H]1N=C(C)[C@]1(C)F

| product | reaction energy (kcal/mol) | barrier (kcal/mol) | kind |
|---|---|---|---|
| C=N/C=N\C(C)=C(/C)F | -3 ± 1 | 39 ± 1 | ring opening |
| C=NC1N=C(C)C1=C.F | 15 ± 1 | 63 ± 1 | loss of hydrogen fluoride |
| C=N/C=C(/C)F.CC#N | -1 ± 1 | 69 ± 1 | retro-[2+2] cycloaddition |
| C=N[C@@H]1NC(=C)[C@]1(C)F | 5 ± 1 | 77 ± 1 | [1,3] hydrogen shift |

From N=CNC#CO.NC1C=C(F)C1

| product | reaction energy (kcal/mol) | barrier (kcal/mol) | kind |
|---|---|---|---|
| N=CNC(=C=O)[C@]1(F)C[C@@H](N)C1 | -63 ± 1 | 15 ± 1 | addition |
| N=CNC(=C=O)[C@@H]1[C@H](N)C[C@H]1F | -58 ± 1 | 16 ± 1 | addition |
| N=CN=C=C(O)[C@]1(F)C[C@@H](N)C1 | -44 ± 1 | 29 ± 1 | addition |

From C=CNC(O)O.N[C@@]12C[C@@H]1N2

| product | reaction energy (kcal/mol) | barrier (kcal/mol) | kind |
|---|---|---|---|
| C[C@@H](NC(O)O)N[C@@]12C[C@@H]1N2 | -19 ± 1 | 51 ± 1 | addition |
| OC(O)NCCN[C@@]12C[C@@H]1N2 | -13 ± 1 | 65 ± 1 | addition |
| N[C@@]12C[C@@H]1N2CCNC(O)O | -14 ± 1 | 66 ± 1 | addition |

From CCC(C)(O)N=C=C=O

| product | reaction energy (kcal/mol) | barrier (kcal/mol) | kind |
|---|---|---|---|
| CCC(C)=O.N#CC=O | -24 ± 1 | 12 ± 1 |  |
| C=C(O)CC.N#CC=O | -12 ± 1 | 26 ± 1 |  |
| C/C(O)=N\C=C=O.C=C | -4 ± 1 | 39 ± 2 | loss of ethylene |
| C/C(O)=N/C=C=O.C=C | -2 ± 1 | 42 ± 2 | loss of ethylene |

From N#CC[C@H]1C=C[C@@H](O)C=C1

| product | reaction energy (kcal/mol) | barrier (kcal/mol) | kind |
|---|---|---|---|
| N#CCC1=C[C@@H]2[C@H](O)[C@@H]2C1 | 13 ± 1 | 62 ± 1 |  |
| C=CC(O)/C=C\C=C/C#N | 22 ± 1 | 75 ± 1 |  |
| C=CC(/C=C\C=O)CC#N | 16 ± 1 | 97 ± 1 |  |

From CC[C@@H]1ON(C)[C@H]1NC

| product | reaction energy (kcal/mol) | barrier (kcal/mol) | kind |
|---|---|---|---|
| C/N=C\NC.CCC=O | -29 ± 1 | 44 ± 2 | retro-[2+2] cycloaddition |
| CCC1[OH+]N(C)[C-]1NC | 85 ± 1 | 85 ± 1 | hydrogen shift |

From N#CCC1C=CCC=C1

| product | reaction energy (kcal/mol) | barrier (kcal/mol) | kind |
|---|---|---|---|
| C=C=NC1C=CC=CC1 | 30 ± 1 | 49 ± 1 | [3,3] sigmatropic shift |
| N=C=CC1C=CCC=C1 | 28 ± 1 | 94 ± 1 |  |